Lowest calculated barriers found (gas phase, electronic energies; reactants and products apart; closed-shell steps only; from a machine-learned potential)

BSCC=S.C=CC1=C(C)S1

| product | barrier (eV) | reaction energy (eV) | kind |
|---|---|---|---|
| BSCC1SC2(C)[C-](C=C)[S+]12 | 0.36 ± 0.03 | -0.44 ± 0.03 | [2+2] cycloaddition |

---

CC(=N)/N=C\O

| product | barrier (eV) | reaction energy (eV) | kind |
|---|---|---|---|
| C/C(N)=N/C=O | 1.51 ± 0.02 | -0.30 ± 0.02 | [1,5] hydrogen shift |

---

CC[C@H](ON)[C@@H](N)O

| product | barrier (eV) | reaction energy (eV) | kind |
|---|---|---|---|
| CCC(C=O)ON.N | 1.90 ± 0.02 | 0.50 ± 0.02 | loss of ammonia |
| CCC(C=N)ON.O | 2.44 ± 0.02 | 0.64 ± 0.02 | loss of water |
| C/C=C/C(N)O.NO | 3.03 ± 0.02 | 0.79 ± 0.02 |  |
| CCC(=O)C(N)O.N | 3.38 ± 0.03 | -1.62 ± 0.02 | loss of ammonia |
| CCCON.NC=O | 3.63 ± 0.02 | 0.13 ± 0.02 |  |

---

CC12CC=C(O1)C2=O

| product | barrier (eV) | reaction energy (eV) | kind |
|---|---|---|---|
| C[C@]12C[C@H]([C]O1)C2=O | 0.14 ± 0.01 | -0.86 ± 0.01 | [1,2] shift of a group |